Computed reactions, easiest found (electronic energies, gas phase)

CC1C=C2CCN=C21
  C/C=C/C1=C=NCC1   activation energy 42 ± 1 kcal/mol, reaction energy +32 ± 2 kcal/mol
  C/C=C\C1=C=NCC1   activation energy 46 ± 2 kcal/mol, reaction energy +34 ± 2 kcal/mol
  CC1CC2=C1N=CC2   activation energy 78 ± 1 kcal/mol, reaction energy -2 ± 1 kcal/mol